[R]C=C with imidazole (addition): calculated barriers against R (gas phase, electronic energies; relative to separate molecules; lowest routes found; machine-learned potential, ±0.6 kcal/mol)

R = chloro: C=CCl.c1c[nH]cn1 → ClCCC1C=NC=N1

| R | barrier (kcal/mol) | reaction energy (kcal/mol) |
|---|---|---|
| carbamoyl | 45.4 | -10.8 |
| H | 46.5 | -11.3 |
| carboxymethyl | 48.2 | -9.6 |
| chloro | 51.3 | -10.2 |
| methoxy | 54.5 | -5.7 |